[1,3] hydrogen shift: 4 computed examples (gas phase, no zero-point energy; closed-shell steps only; ±2 kJ/mol)

(barrier, reaction energy; kJ/mol)
NC1=NCN/C1=C/O | NC1=NCN=C1CO | 273 | -42
OC1=CCCN=C1 | O=C1C=NCCC1 | 264 | -36
C=C(N)C=C=C(C)C | CC(=N)C=C=C(C)C | 268 | -15
O=C=NCC(=O)O | O=C=NC=C(O)O | 309 | +105